Calculated reactions, lowest barriers found (electronic energies, gas phase; reactants and products apart; ±3 kJ/mol)

product, barrier, reaction energy (kJ/mol)

Start: CBC.CC(=O)OC(=O)CS(C)(=O)=O
CB(C)OC(C)OC(=O)CS(C)(=O)=O	37	-207
Start: C=CO.COc1ccc(CF)cc1
CO[C@]12C=C[C@](CF)(C=C1)[C@@H](O)C2	166	20
COC1=C[C@@H]2C[C@H](O)[C@H]1C=C2CF	169	3
COC1=CC=C(CF)CC1CC=O	177	-11
Start: C[C@@H](C(=O)O)[C@@](C)(N)O
CC(N)=O.CC=C(O)O	147	104
CC(=O)C(C)C(=O)O.N	160	40
CC(=O)C(C)C(N)=O.O	228	27
CC(=N)C(C)C(=O)O.O	229	57
C=C(N)C(C)C(=O)O.O	241	69
CC(=C(O)O)C(C)(N)O	332	85
C.CC(C(N)=O)C(=O)O	352	-18